Lowest calculated barriers found (gas phase, no zero-point energy; reactants and products apart; closed-shell steps only; from a machine-learned potential)

From CP(C)C.O=[N+]([O-])/C=C\C(F)(F)F

| product | barrier (kcal/mol) | reaction energy (kcal/mol) | kind |
|---|---|---|---|
| CP1(C)(C)ON(/C=C\C(F)(F)F)O1 | 13.1 ± 0.9 | -22.5 ± 0.9 | [3+1] cycloaddition |
| CP(C)(C)=O.O=N/C=C\C(F)(F)F | 23.9 ± 2.2 | -45.9 ± 0.9 | substitution at oxygen |

---

From O/C=N/C(O)Br

| product | barrier (kcal/mol) | reaction energy (kcal/mol) | kind |
|---|---|---|---|
| Br.O=C/N=C/O | 22.3 ± 0.4 | 6.7 ± 0.5 | loss of hydrogen bromide |
| O=CNC(O)Br | 38.0 ± 0.5 | -9.5 ± 0.4 | [1,3] hydrogen shift |
| N=CO.O=CBr | 43.4 ± 0.4 | 9.6 ± 0.4 |  |
| OC(O)/N=C/Br | 62.7 ± 0.4 | 7.3 ± 0.4 | [1,3] shift of a group |

---

From C=C(O)N(C)C.O=CC1=CCC1

| product | barrier (kcal/mol) | reaction energy (kcal/mol) | kind |
|---|---|---|---|
| CN(C)C(=O)C[C@@H]1CC[C@H]1C=O | 12.2 ± 0.8 | -49.9 ± 0.8 | addition |
| C1=CCC1.C=C(OC=O)N(C)C | 68.3 ± 0.9 | 0.1 ± 0.8 |  |

---

From [CH2+]c1ccc(F)cc1

| product | barrier (kcal/mol) | reaction energy (kcal/mol) | kind |
|---|---|---|---|
| F[C+]1C=CCC2=CC21 | 67.3 ± 0.6 | 57.6 ± 0.6 |  |
| F[C+]1C=C[C@@]23C[C@@H]2[C@@H]13 | 85.6 ± 0.6 | 54.1 ± 0.6 |  |

---

From CCC(C)OC1=NCNC1=N

| product | barrier (kcal/mol) | reaction energy (kcal/mol) | kind |
|---|---|---|---|
| C=CCC.N=C1NCNC1=O | 48.0 ± 0.8 | 12.5 ± 0.8 |  |
| C=CCC.N=C1NCN=C1O | 62.1 ± 0.8 | 20.5 ± 0.8 |  |
| CCC(C)Oc1nc[nH]c1N | 87.8 ± 0.8 | -0.8 ± 0.8 | [1,5] hydrogen shift |
| CCC(C)OC1=[NH+]CN=C1[NH-] | 97.8 ± 0.8 | 35.1 ± 0.8 | hydrogen shift |
| CCC(C)O/C=N/CNC#N | 106.8 ± 0.8 | 16.7 ± 0.8 |  |

---

From [CH2+]c1ccc(C(C)(C)C)cc1

| product | barrier (kcal/mol) | reaction energy (kcal/mol) | kind |
|---|---|---|---|
| CC(C)(C)C12C=C[C+](C=C1)C2 | 69.8 ± 0.4 | 68.4 ± 0.5 | ring closure (ring of 5) |
| CC(C)(C)[C+]1C=C[C@@]23C[C@@H]2[C@@H]13 | 81.4 ± 0.6 | 47.8 ± 0.5 |  |